Computed reactions and their energies (electronic energies, gas phase; relative to separate molecules; ±4 kJ/mol)

{
  "reactant": "F/C=C1\\C=CS1.NC(F)OC=O",
  "reactions_kj_mol": [
    {
      "product": "N[C@H](F)O[C@H]1O[C@H](F)C2=C[C@H]1S2",
      "reaction_energy": 124,
      "type": "[4+2] cycloaddition"
    },
    {
      "product": "N[C@H](F)O[C@@H]1O[C@@H](F)C2=C[C@@H]1S2",
      "reaction_energy": 127,
      "type": "[4+2] cycloaddition"
    },
    {
      "product": "O=CO[C@H](F)N[C@@H]1C/C(=C\\F)S1",
      "reaction_energy": -99,
      "type": "addition"
    },
    {
      "product": "O=CO[C@H](F)N[C@H](F)C1=CCS1",
      "reaction_energy": -107,
      "type": "addition"
    }
  ]
}